Computed reactions, easiest found (gas phase, no zero-point energy; relative to separate molecules; ±3 kJ/mol)

Reactions of C=COC.COC(=O)CBr
- CO/C(=C/Br)OC(C)OC: barrier 164 kJ/mol, ΔE 36 kJ/mol
- COCCO/C(=C\Br)OC: barrier 232 kJ/mol, ΔE 78 kJ/mol
- COCCO/C(=C/Br)OC: barrier 243 kJ/mol, ΔE 74 kJ/mol
- CCC(OC)OC(=O)CBr: barrier 299 kJ/mol, ΔE -125 kJ/mol
- C=C(OC)C(O)(CBr)OC: barrier 319 kJ/mol, ΔE -5 kJ/mol
- COC(CBr)(CC=O)OC: barrier 333 kJ/mol, ΔE -16 kJ/mol